Calculated reactions (electronic energies, gas phase; closed-shell steps only; machine-learned potential)

reaction, barrier (kcal/mol)
CO[C@@H](C)[C@H](O)CCl>>COC(C)CC=O.Cl,63.0 ± 0.6
CO[C@@H](C)[C@H](O)CCl>>C=C(O)C(C)OC.Cl,64.7 ± 0.6
CO[C@@H](C)[C@H](O)CCl>>C=CC(O)CCl.CO,70.7 ± 0.6
CO[C@@H](C)[C@H](O)CCl>>COC(C)/C=C\Cl.O,75.1 ± 0.6
CO[C@@H](C)[C@H](O)CCl>>COC(C)/C=C/Cl.O,75.5 ± 0.6
CO[C@@H](C)[C@H](O)CCl>>CO/C(C)=C\CCl.O,77.8 ± 0.6
CO[C@@H](C)[C@H](O)CCl>>C.CC(=O)C(O)CCl,87.8 ± 2.1
CO[C@@H](C)[C@H](O)CCl>>CCl.COC(C)C=O,93.1 ± 0.6
CO[C@@H](C)[C@H](O)CCl>>CCOC.O=CCCl,102.5 ± 0.6